Computed reactions, easiest found (gas phase, electronic energies; reactants and products apart; closed-shell steps only)

C1=C(c2ccco2)C1.[SiH4]

| product | barrier (kcal/mol) | reaction energy (kcal/mol) | kind |
|---|---|---|---|
| [SiH3]C1C=COC1=C1CC1 | 33.4 ± 0.6 | -25.2 ± 0.6 | addition |
| [SiH3]C1(C2=CC2)C=CCO1 | 39.8 ± 0.6 | -1.1 ± 0.6 | addition |
| [SiH3]C1C/C1=C1/CC=CO1 | 39.9 ± 0.7 | -26.4 ± 0.6 | addition |
| [SiH3][C@H]1C[C@@H]1c1ccco1 | 41.1 ± 0.7 | -53.3 ± 0.6 | addition |
| [SiH3][C@H]1C=C[C@H](C2=CC2)O1 | 41.2 ± 0.6 | -0.1 ± 0.6 | addition |
| [SiH3]C1C/C1=C1\CC=CO1 | 52.6 ± 0.8 | -26.5 ± 0.6 | addition |

* * *

FC(F)(F)C1=CC1.c1ccncc1

| product | barrier (kcal/mol) | reaction energy (kcal/mol) | kind |
|---|---|---|---|
| FC(F)(F)[C@]12C[C@H]1[C@@H]1C=C[C@H]2C=N1 | 15.5 ± 0.9 | -32.8 ± 0.9 | [4+2] cycloaddition |
| FC(F)(F)[C@]12C[C@H]1N1C=CC2C=C1 | 27.4 ± 0.9 | -11.2 ± 0.9 | [4+2] cycloaddition |
| FC(F)(F)C1=C[C@H]1[C@H]1C=CC=NC1 | 45.2 ± 0.9 | +7.9 ± 0.9 | addition |

* * *

NC(=O)C1COCO1

| product | barrier (kcal/mol) | reaction energy (kcal/mol) | kind |
|---|---|---|---|
| N=C(O)C1COCO1 | 48.2 ± 0.6 | +12.8 ± 0.6 | [1,3] hydrogen shift |
| N/C(O)=C1/COCO1 | 68.8 ± 0.6 | +26.5 ± 0.6 | [1,3] hydrogen shift |
| N[C@@]1(O)[C@H]2OCO[C@H]21 | 76.9 ± 0.6 | +42.4 ± 0.6 |  |
| C=C(OCO)C(N)=O | 82.0 ± 0.6 | +5.1 ± 0.6 |  |
| C=O.NC(=O)CC=O | 82.8 ± 0.6 | +14.7 ± 0.6 | loss of formaldehyde |
| CC(OC=O)C(N)=O | 86.7 ± 2.1 | -17.5 ± 0.6 |  |
| N[C@]1(O)[C@H]2OC[C@@H]1O2 | 96.2 ± 0.6 | +37.5 ± 0.6 |  |
| C1COCO1.N=C=O | 101.5 ± 0.6 | +20.4 ± 0.6 | loss of isocyanic acid |

* * *

CC1=C=CCNC1(F)Br

| product | barrier (kcal/mol) | reaction energy (kcal/mol) | kind |
|---|---|---|---|
| Br.CC1=C=CCN=C1F | 19.5 ± 0.6 | +11.0 ± 0.7 | loss of hydrogen bromide |
| C#C/C(C)=C(/F)Br.C=N | 48.5 ± 0.7 | +18.1 ± 0.6 | retro-[4+2] cycloaddition |

* * *

BC(N)=C=NSSC

| product | barrier (kcal/mol) | reaction energy (kcal/mol) | kind |
|---|---|---|---|
| BN(C#CN)SSC | 29.4 ± 0.6 | -1.5 ± 0.6 | [1,3] shift of a group |

* * *

C=CNCCF.Cc1occc1Cl

| product | barrier (kcal/mol) | reaction energy (kcal/mol) | kind |
|---|---|---|---|
| C[C@]1(C/C=N/CCF)OC=C[C@@H]1Cl | 34.8 ± 0.9 | -13.9 ± 0.9 | addition |
| CC1=C(Cl)C(C/C=N/CCF)CO1 | 39.8 ± 0.9 | -11.7 ± 0.9 | addition |
| C[C@]1(C/C=N\CCF)OC=C[C@@H]1Cl | 44.9 ± 0.9 | -10.6 ± 0.9 | addition |
| C=CN(CCF)[C@H]1C=C(Cl)[C@H](C)O1 | 54.9 ± 0.9 | -3.5 ± 0.9 | addition |
| C=CNC[C@H](F)[C@@H]1C=C(Cl)[C@@H](C)O1 | 67.7 ± 0.9 | -7.5 ± 0.9 | addition |

* * *

CC(C)C1COCO1

| product | barrier (kcal/mol) | reaction energy (kcal/mol) | kind |
|---|---|---|---|
| CC(C)=CCOCO | 72.2 ± 0.3 | +8.7 ± 0.3 |  |
| CC(C)/C=C/OCO | 79.8 ± 0.3 | +8.1 ± 0.3 |  |
| C=C(OCO)C(C)C | 82.6 ± 0.3 | +4.3 ± 0.3 |  |
| CC(C)CCOC=O | 85.5 ± 2.0 | -16.9 ± 0.3 |  |
| CC(C)C(C)OC=O | 86.5 ± 2.0 | -20.0 ± 0.3 |  |
| COC(C=O)C(C)C | 86.8 ± 2.0 | +5.7 ± 0.3 |  |
| COCC(=O)C(C)C | 87.5 ± 2.0 | +2.7 ± 0.3 |  |
| C[C@H]1CCOC[C@@H]1O | 96.9 ± 0.3 | -7.2 ± 0.3 |  |
| C=O.CC(C)=CCO | 102.8 ± 0.4 | +25.5 ± 0.3 | loss of formaldehyde |

* * *

C=CC=C.FC(F)C1=CC1

| product | barrier (kcal/mol) | reaction energy (kcal/mol) | kind |
|---|---|---|---|
| FC(F)[C@]12CC=CC[C@H]1C2 | 12.3 ± 0.7 | -75.1 ± 0.7 | [4+2] cycloaddition |
| C=C[C@H](C)[C@H]1CC1=C(F)F | 36.1 ± 0.7 | -34.4 ± 0.7 | addition |